Calculated reactions, lowest barriers found (gas phase, no zero-point energy; products apart; closed-shell steps only; from a machine-learned potential)

Start: C[C@H](CN=N)[C@H]1OC[SiH2]1
  C[C@@H]1CN=N[C@H]1[SiH2]CO   Ea = 59.8 ± 0.7 kcal/mol; ΔE -30.6 ± 0.6 kcal/mol
  C[C@H](/C=N/N)[C@H]1OC[SiH2]1   Ea = 66.2 ± 0.6 kcal/mol; ΔE -6.0 ± 0.6 kcal/mol  ([1,3] hydrogen shift)
  C[C@H](CN=N)[C@H]1[OH+]C[SiH-]1   Ea = 67.4 ± 0.6 kcal/mol; ΔE 47.0 ± 0.6 kcal/mol  (hydrogen shift)
  C=O.CC(C=[SiH2])CN=N   Ea = 70.3 ± 0.6 kcal/mol; ΔE 30.7 ± 0.6 kcal/mol  (retro-[2+2] cycloaddition)

Start: CO/N=C1\CC=CC1N
  CO/N=C1\CC=[C-]C1[NH3+]   Ea = 76.0 ± 0.6 kcal/mol; ΔE 70.3 ± 0.6 kcal/mol  ([1,3] hydrogen shift)
  CONC1=C(N)C=CC1   Ea = 79.4 ± 0.6 kcal/mol; ΔE 8.4 ± 0.6 kcal/mol  ([1,3] hydrogen shift)
  NC1C=CC/C1=N\CO   Ea = 89.0 ± 2.1 kcal/mol; ΔE -29.6 ± 0.6 kcal/mol

Start: C=C(/N=C/Br)N(C)C
  CN(C)C1=NC(Br)C1   Ea = 27.9 ± 0.6 kcal/mol; ΔE -7.1 ± 0.6 kcal/mol  (ring closure (ring of 4))
  C=C1[N-]C(Br)[N+]1(C)C   Ea = 40.8 ± 0.6 kcal/mol; ΔE 32.5 ± 0.6 kcal/mol  (ring closure (ring of 4))
  C=NC(=C)N(C)CBr   Ea = 53.4 ± 0.6 kcal/mol; ΔE -4.4 ± 0.6 kcal/mol

Start: C/C=C\C(F)/C(=C\C)CC
  C=C[C@@]1(CC)[C@@H](CC)[C@H]1F   Ea = 46.3 ± 0.7 kcal/mol; ΔE 9.8 ± 0.7 kcal/mol
  CCC1(CC)CC=CC1F   Ea = 89.4 ± 0.7 kcal/mol; ΔE -17.8 ± 0.7 kcal/mol
  CCC1=CC[C@H](CC)[C@@H]1F   Ea = 89.7 ± 0.7 kcal/mol; ΔE -21.2 ± 0.7 kcal/mol